Calculated barriers (gas phase, no zero-point energy; machine-learned potential, ±0.7 kcal/mol)

C[C@]12N[C@@H]1OCCCO2
* C=C1OCCCOC1N, barrier 33 kcal/mol
* CC1(OCCCO)C=N1, barrier 82 kcal/mol

CC1=COC(C)(O)C(=N)N1
* CC(=O)C(=N)NC(C)C=O, barrier 43 kcal/mol
* CC(=O)C(=N)N/C(C)=C\O, barrier 50 kcal/mol
* C=C(O)C(=N)NC(C)C=O, barrier 61 kcal/mol
* C.Cc1coc(=O)c(=N)[nH]1, barrier 83 kcal/mol